Computed reactions and their energies (gas phase, electronic energies; reactants and products apart; closed-shell steps only; machine-learned potential)

From C[C@H]1[C@H](O)N1C=O
1. CC(C=O)/N=C/O; ΔE = -13 ± 1 kcal/mol
2. C[C@@H]1N=CO[C@H]1O; ΔE = -21 ± 1 kcal/mol
3. C=CC(O)/N=C\O; ΔE = -5 ± 1 kcal/mol
4. C[C@@H]1OC=N[C@H]1O; ΔE = -19 ± 1 kcal/mol
5. CC(C=O)NC=O; ΔE = -27 ± 1 kcal/mol
6. C/C=C(O)\N=C/O; ΔE = -12 ± 1 kcal/mol

From N=C/C=C(\S)Cl
1. N/C=C\C(=S)Cl; ΔE = -13 ± 1 kcal/mol
2. Cl.N=CC=C=S; ΔE = 19 ± 1 kcal/mol
3. C#N.C=C(S)Cl; ΔE = 16 ± 1 kcal/mol

From C=C=C1OCC(F)C(S)=C1C
1. C=CC1=C(C)C(S)=C(F)CO1; ΔE = -14 ± 1 kcal/mol
2. C=C=C(O)/C(C)=C(/S)C(=C)F; ΔE = 15 ± 1 kcal/mol

From C#C[C@H](C)[C@@H](N)/C(C)=C(\C)F
1. CC=C=CC(C)(F)/C(C)=C/N; ΔE = -7 ± 1 kcal/mol
2. C#CCC.C=C(F)/C(C)=C/N; ΔE = 17 ± 1 kcal/mol
3. C#C[C@H](C)[C@H]1N[C@]1(C)[C@H](C)F; ΔE = 8 ± 1 kcal/mol
4. C#CCC.C/C(F)=C(/C)C=N; ΔE = 14 ± 1 kcal/mol

From C=CC(=S)N=S.CCSSC#N
1. C=CC1=NSC(SSCC)=NS1; ΔE = -43 ± 2 kcal/mol
2. CCSSC1=NSC(N=S)=CC1; ΔE = -28 ± 2 kcal/mol
3. C=C/C(=N/S)SC(C)SSC#N; ΔE = -36 ± 2 kcal/mol

From CCC1(Cl)C=N1.C[C@]1(F)C[C@@H]1Cl
1. CC[C@H](Cl)/C=N\[C@@H]1[C@H](Cl)[C@@]1(C)F; ΔE = -37 ± 1 kcal/mol

From N#C/C=C\C=C=O
1. N#CC1C=CC1=O; ΔE = 10 ± 1 kcal/mol

From C=C(Br)/C(=N/C)OC(C)=O
1. CN=C=C(Br)COC(C)=O; ΔE = 11 ± 1 kcal/mol
2. C=NC(=O)C(=C)Br.CC=O; ΔE = 30 ± 1 kcal/mol
3. C=C1OCC(Br)/C(=N/C)O1; ΔE = 15 ± 1 kcal/mol

From C=N/C(C#COC)=C/C
1. C=CC(=C=COC)N=C; ΔE = -5 ± 1 kcal/mol
2. C=N/C(=C/C)C(C)=C=O; ΔE = -38 ± 1 kcal/mol

From OC12CC=C1CNN2
1. C=CC1=C(O)NNC1; ΔE = -26 ± 1 kcal/mol
2. NNCC1=CCC1=O; ΔE = -12 ± 1 kcal/mol
3. C1C[C@]23NNC[C@]12O3; ΔE = 10 ± 1 kcal/mol
4. C/C=C1/CNN=C1O; ΔE = -40 ± 1 kcal/mol
5. O[C@]12CC[C@]13CNN32; ΔE = 15 ± 1 kcal/mol

From CC1=C(S)C(=O)C1
1. CC1=C([S-])C(=[OH+])C1; ΔE = 27 ± 1 kcal/mol
2. CC1CC(=O)C1=S; ΔE = 5 ± 1 kcal/mol
3. C=C=O.CC#CS; ΔE = 42 ± 1 kcal/mol
4. C=C1CC(O)=C1S; ΔE = 15 ± 1 kcal/mol
5. CC1=C(S)C(O)=C1; ΔE = 49 ± 1 kcal/mol

From CC(F)OSO.O=C(Br)SNO
1. Br.CC(F)OSOC(=O)SNO; ΔE = -2 ± 1 kcal/mol
2. C[C@H](F)OSO[C@@](O)(Br)SNO; ΔE = 4 ± 1 kcal/mol